Lowest calculated barriers found (electronic energies, gas phase; relative to separate molecules; machine-learned potential, ±4 kJ/mol)

{
  "reactant": "C#CC1=C(N=C)OO1.CP(N)C#CN",
  "reactions_kj_mol": [
    {
      "product": "C=NC12OOC1=C=CC(P(C)N)=C2N",
      "barrier": 109,
      "reaction_energy": -138,
      "type": "[4+2] cycloaddition"
    },
    {
      "product": "C=NC1=C(C(=C)C(=C=N)P(C)N)OO1",
      "barrier": 141,
      "reaction_energy": -235,
      "type": "addition"
    }
  ]
}